Isomers by computed energy, kcal/mol (gas phase, no zero-point energy; best shapes found; from a machine-learned potential)

C1=CCOC=C1 < C=C/C=C\C=O < O=CC1C=CC1 < C1=C[C@@H]2CO[C@H]12
0.0, 1.3 ± 0.2, 13.8 ± 0.2, 36.7 ± 0.2

---

CC1=[O+]CC=C(CF)O1 < C=C/C(CF)=[O+]\C(C)=O < C=C=C(CF)OC(C)=[OH+]
0.0, 12.5 ± 0.6, 22.6 ± 0.6

---

C[C@H]1[SiH2][C@@](C)(O)CS1 < C[C@H]1C[C@@](O)([SiH3])CS1 < C[C@H]1O[C@@](C)([SiH3])CS1 < CC1([SiH3])CSCCO1 < C=CSCC(C)(O)[SiH3]
0.0, 3.1 ± 0.6, 9.8 ± 0.6, 13.6 ± 0.6, 24.3 ± 0.6

---

C/C=C1/C/C(=C2/CNCO2)N1 < C=NC/C(O)=C1/C/C(=C/C)N1 < C=NC/C(O)=C1/C[C@H]2[C@H](C)N12
0.0, 6.6 ± 0.8, 22.1 ± 0.8

---

C=C[C@H](C[C@@H](C=C)P(C)C)C(=O)O < C=CC(CC(C=C)P(C)C)=C(O)O < C=C[C@H](C[C@@]1(C=C)O[C@H]1O)P(C)C
0.0, 17.1 ± 0.9, 37.4 ± 0.9

---

C#CC(C)CBr < CCC=C=CBr < C#CC(Br)CC < CCC1C=C1Br < C1C[C-]2[Br+]C2C1
0.0, 1.2 ± 0.4, 1.8 ± 0.4, 22.1 ± 0.4, 36.8 ± 0.4